Lowest calculated barriers found (gas phase, no zero-point energy; relative to separate molecules; from a machine-learned potential, ±0.04 eV)

reaction, reaction energy, barrier (eV)
C1=CCC=C1.FCc1ccccc1>>FC[C@@]12C=C[C@@H](C=C1)[C@H]1C=CC[C@H]12,0.12,1.44